Isomers by computed energy, kcal/mol (gas phase, no zero-point energy; best shapes found; machine-learned potential)

isomer,energy
C[C@H]1CSN(CN)[C@H]1C,0
C[C@H]1CSCN(N)[C@H]1C,9 ± 1
C=[S+]C[C@H](C)[C@H](C)[N-]N,68 ± 2

isomer,energy
CN/C=C/C=C/C(C)C,0
C/N=C/C/C=C/C(C)C,2 ± 1
CC(C)C/C=C/C1CN1,13 ± 1

isomer,energy
C=C1CSNS1,0
C=C(C)SN=S,17 ± 2
C=CCSN=S,19 ± 1

isomer,energy
NOC1=CC(C=O)SN1,0
NOC(=C=CC=O)NS,31 ± 1
NOC1=C=CC(O)SN1,38 ± 1

isomer,energy
CN=C=C(Br)C#[N+][SiH2][O-],0
CC1=NO[SiH2]N=C=C1Br,1 ± 1
CC1=C(Br)C2=N[SiH2]ON21,7 ± 1
C=C1NO[SiH2]N=C=C1Br,9 ± 1

isomer,energy
CC/C=C(/CO)C(N)(F)Cl,0
CCC[C@]1([C@](N)(F)Cl)CO1,8 ± 1
CCC[C@]1(CO)N[C@@]1(F)Cl,16 ± 1

isomer,energy
CO[C@]1(CF)[SiH2]OC[C@@H]1C,0
CCCO[SiH2]/C(=C\F)OC,12 ± 1
CCCO[SiH2][C@H]1OC[C@@H]1F,13 ± 1
CCC[C@H](F)[C@@]1(OC)O[SiH2]1,24 ± 1

isomer,energy
C=CC1=C(C)P(C)CS1,0
C/C=C1/SCP2CC12C,5 ± 1
CC[C@]12SCP3[C@H]1[C@@]32C,18 ± 1

isomer,energy
O=C=NC(F)(F)F,0
N#COC(F)(F)F,28 ± 1
F/N=C1/OC1(F)F,105 ± 1

isomer,energy
C#C/C(O)=C(\C)O,0
C/C(O)=C/C#CO,5 ± 1
C=C([C]O)C(C)=O,20 ± 1
CC1(O)C=C1[C]O,65 ± 1